Lowest calculated barriers found (electronic energies, gas phase; products apart, ions in contact)

{
  "reactant": "CC(=O)NCC(N)N=O",
  "reactions_kcal_mol": [
    {
      "product": "CC(=O)NCC(=[NH2+])N[O-]",
      "barrier": 34,
      "reaction_energy": -13,
      "error": 1
    },
    {
      "product": "C=NC(C)=O.N/C=N/O",
      "barrier": 38,
      "reaction_energy": 17,
      "error": 1
    },
    {
      "product": "CC(=O)/[NH+]=C\\C(N)N[O-]",
      "barrier": 48,
      "reaction_energy": 26,
      "error": 1,
      "type": "[1,3] hydrogen shift"
    },
    {
      "product": "C/C(O)=N\\CC(N)N=O",
      "barrier": 49,
      "reaction_energy": 14,
      "error": 1,
      "type": "[1,3] hydrogen shift"
    },
    {
      "product": "CC(=O)NC/C(N)=N\\O",
      "barrier": 65,
      "reaction_energy": -21,
      "error": 1,
      "type": "[1,3] hydrogen shift"
    },
    {
      "product": "CNC(C)=O.N=CN=O",
      "barrier": 116,
      "reaction_energy": 27,
      "error": 1
    }
  ]
}
{
  "reactant": "C#CC(CC(C)=O)N=O",
  "reactions_kcal_mol": [
    {
      "product": "C#CC1=NOC(C)(O)C1",
      "barrier": 30,
      "reaction_energy": -24,
      "error": 1
    },
    {
      "product": "CC(=O)Cc1ccon1",
      "barrier": 36,
      "reaction_energy": -63,
      "error": 1
    },
    {
      "product": "C=C(C)OC=C=CN=O",
      "barrier": 52,
      "reaction_energy": 21,
      "error": 1,
      "type": "[3,3] sigmatropic shift"
    },
    {
      "product": "C#CC(/C=C(\\C)O)N=O",
      "barrier": 67,
      "reaction_energy": 12,
      "error": 1,
      "type": "[1,3] hydrogen shift"
    },
    {
      "product": "CC1=CC(N=O)C=CO1",
      "barrier": 82,
      "reaction_energy": -21,
      "error": 1
    }
  ]
}
{
  "reactant": "O=CCC(N=O)C(=O)O",
  "reactions_kcal_mol": [
    {
      "product": "O=C=O.O=CC/C=N/O",
      "barrier": 23,
      "reaction_energy": -25,
      "error": 1,
      "type": "loss of carbon dioxide"
    },
    {
      "product": "O=C(O)C1=NOC(O)C1",
      "barrier": 27,
      "reaction_energy": -29,
      "error": 1
    },
    {
      "product": "O=C(O)C(/C=C\\O)=N/O",
      "barrier": 31,
      "reaction_energy": -17,
      "error": 1
    },
    {
      "product": "O=N[C@H]1C[C@H](O)OC1=O",
      "barrier": 43,
      "reaction_energy": -7,
      "error": 1
    },
    {
      "product": "O=NC1C=COC1(O)O",
      "barrier": 46,
      "reaction_energy": 10,
      "error": 1
    }
  ]
}
{
  "reactant": "CC(=O)CC(CCCO)N=O",
  "reactions_kcal_mol": [
    {
      "product": "C/C([O-])=C/C(CCCO)[NH+]=O",
      "barrier": 44,
      "reaction_energy": 25,
      "error": 1,
      "type": "[1,3] hydrogen shift"
    },
    {
      "product": "CC(=O)C/C(CCCO)=N/O",
      "barrier": 66,
      "reaction_energy": -17,
      "error": 1,
      "type": "[1,3] hydrogen shift"
    },
    {
      "product": "C=C(O)CC(CCCO)N=O",
      "barrier": 72,
      "reaction_energy": 13,
      "error": 1,
      "type": "[1,3] hydrogen shift"
    },
    {
      "product": "C=O.CCC(CC(C)=O)N=O",
      "barrier": 94,
      "reaction_energy": 18,
      "error": 1,
      "type": "loss of formaldehyde"
    },
    {
      "product": "CC(=O)CC(CCO)CN=O",
      "barrier": 102,
      "reaction_energy": 2,
      "error": 2
    }
  ]
}
{
  "reactant": "COC(=O)CC(N=O)[N+](=O)[O-]",
  "reactions_kcal_mol": [
    {
      "product": "COC(=O)C/C=[N+](\\[O-])ON=O",
      "barrier": 28,
      "reaction_energy": 18,
      "error": 1,
      "type": "[1,3] shift of a group"
    },
    {
      "product": "COC(=O)C/C=N\\[O-].O=[N+]=O",
      "barrier": 39,
      "reaction_energy": 27,
      "error": 2,
      "type": "dissociation"
    },
    {
      "product": "COC(=O)/C=C/N=O.O=NO",
      "barrier": 46,
      "reaction_energy": 13,
      "error": 1
    },
    {
      "product": "COC(=O)/C=C\\N=O.O=NO",
      "barrier": 49,
      "reaction_energy": 18,
      "error": 1
    },
    {
      "product": "COC(=O)C/C(N=O)=[N+](\\[O-])O",
      "barrier": 54,
      "reaction_energy": 2,
      "error": 1,
      "type": "[1,3] hydrogen shift"
    }
  ]
}
{
  "reactant": "COCC(CN)N=O",
  "reactions_kcal_mol": [
    {
      "product": "C=N.COC/C=N/O",
      "barrier": 34,
      "reaction_energy": 9,
      "error": 1
    },
    {
      "product": "C=N.COC/C=N\\O",
      "barrier": 36,
      "reaction_energy": 9,
      "error": 1
    },
    {
      "product": "COCC(C=[NH2+])N[O-]",
      "barrier": 38,
      "reaction_energy": 19,
      "error": 1,
      "type": "[1,3] hydrogen shift"
    },
    {
      "product": "COC/C(CN)=N/O",
      "barrier": 65,
      "reaction_energy": -17,
      "error": 1,
      "type": "[1,3] hydrogen shift"
    }
  ]
}
{
  "reactant": "CSC(C[Si](C)(C)C)N=O",
  "reactions_kcal_mol": [
    {
      "product": "C=S.C[Si](C)(C)C/C=N\\O",
      "barrier": 35,
      "reaction_energy": 11,
      "error": 1
    },
    {
      "product": "C=S.C[Si](C)(C)C/C=N/O",
      "barrier": 35,
      "reaction_energy": 12,
      "error": 1
    },
    {
      "product": "CSC1CN1O[Si](C)(C)C",
      "barrier": 53,
      "reaction_energy": -13,
      "error": 2
    },
    {
      "product": "C[N+](=O)C([S-])C[Si](C)(C)C",
      "barrier": 53,
      "reaction_energy": 15,
      "error": 1,
      "type": "[1,3] shift of a group"
    },
    {
      "product": "CS/C(C[Si](C)(C)C)=N\\O",
      "barrier": 63,
      "reaction_energy": -17,
      "error": 1,
      "type": "[1,3] hydrogen shift"
    },
    {
      "product": "CSC1C[Si](C)(C)ON1C",
      "barrier": 71,
      "reaction_energy": -34,
      "error": 1
    }
  ]
}
{
  "reactant": "CC(=O)CC(CB(O)O)N=O",
  "reactions_kcal_mol": [
    {
      "product": "CC1(O)CC(CB(O)O)=NO1",
      "barrier": 36,
      "reaction_energy": -26,
      "error": 1
    },
    {
      "product": "C=C(O)CC(CB(O)O)N=O",
      "barrier": 73,
      "reaction_energy": 16,
      "error": 1,
      "type": "[1,3] hydrogen shift"
    },
    {
      "product": "C.O=C=CC(CB(O)O)N=O",
      "barrier": 95,
      "reaction_energy": 32,
      "error": 1,
      "type": "loss of methane"
    }
  ]
}